Computed reactions and their energies (gas phase, no zero-point energy; products apart; ±0.6 kcal/mol)

Reactant: COC1=NC=CNC1Cl
Product: COc1cnccn1.Cl
Reaction energy: -2.2 kcal/mol

Reactant: COC1=NC=CNC1Cl
Product: COC(=C\Cl)/N=C\C=N
Reaction energy: 35.3 kcal/mol

Reactant: COC1=NC=CNC1Cl
Product: CO[C@@H]1N=CC=N[C@@H]1Cl
Reaction energy: 20.0 kcal/mol

Reactant: COC1=NC=CNC1Cl
Product: COC1=C(Cl)NCC=N1
Reaction energy: 21.2 kcal/mol

Reactant: COC1=NC=CNC1Cl
Product: Cl[C@@H]1NCC=N[C@@]12CO2
Reaction energy: 20.9 kcal/mol